Lowest calculated barriers found (electronic energies, gas phase; products apart; closed-shell steps only)

{
  "reactant": "CC#CCC(=O)NCC(=O)O",
  "reactions_kj_mol": [
    {
      "product": "CC#CCC(=O)OC(=O)CN",
      "barrier": 177,
      "reaction_energy": 83,
      "error": 3
    },
    {
      "product": "CC#CC/C(O)=N\\CC(=O)O",
      "barrier": 219,
      "reaction_energy": 70,
      "error": 3,
      "type": "[1,3] hydrogen shift"
    },
    {
      "product": "C=C=CC.O=C=NCC(=O)O",
      "barrier": 258,
      "reaction_energy": 100,
      "error": 3
    },
    {
      "product": "CC#CCC(=O)NC.O=C=O",
      "barrier": 337,
      "reaction_energy": -17,
      "error": 3,
      "type": "loss of carbon dioxide"
    },
    {
      "product": "CC1=C=CC(NCC(=O)O)O1",
      "barrier": 355,
      "reaction_energy": 237,
      "error": 3
    },
    {
      "product": "CC#CC.O=C=NCC(=O)O",
      "barrier": 381,
      "reaction_energy": 83,
      "error": 3
    }
  ]
}

{
  "reactant": "C=C(CCC)NNCC",
  "reactions_kj_mol": [
    {
      "product": "CC=N.CCCC(C)=N",
      "barrier": 173,
      "reaction_energy": -52,
      "error": 3
    },
    {
      "product": "C=C.C=C(C)NNCC",
      "barrier": 254,
      "reaction_energy": 113,
      "error": 3,
      "type": "loss of ethylene"
    }
  ]
}

{
  "reactant": "C=CCC[C@@H](F)[C@H](O)C=C",
  "reactions_kj_mol": [
    {
      "product": "C/C=C\\O.C=CC/C=C\\F",
      "barrier": 274,
      "reaction_energy": 98,
      "error": 3
    },
    {
      "product": "C=CC.C=CC(O)C(=C)F",
      "barrier": 279,
      "reaction_energy": 105,
      "error": 9,
      "type": "loss of propene"
    },
    {
      "product": "C=CC/C=C/F.C=CCO",
      "barrier": 342,
      "reaction_energy": 125,
      "error": 9
    },
    {
      "product": "C=C.C=CCCC(F)C=O",
      "barrier": 380,
      "reaction_energy": 77,
      "error": 3,
      "type": "loss of ethylene"
    },
    {
      "product": "C=CC(O)C1(F)CCCC1",
      "barrier": 420,
      "reaction_energy": -80,
      "error": 3
    }
  ]
}

{
  "reactant": "CC(=O)NCc1cccs1",
  "reactions_kj_mol": [
    {
      "product": "C/C(O)=N\\Cc1cccs1",
      "barrier": 199,
      "reaction_energy": 56,
      "error": 3,
      "type": "[1,3] hydrogen shift"
    },
    {
      "product": "C[C@@]1(O)NC=C2SC=C[C@H]21",
      "barrier": 287,
      "reaction_energy": 126,
      "error": 3
    },
    {
      "product": "C=C1NCC2(CC=CS2)O1",
      "barrier": 303,
      "reaction_energy": 148,
      "error": 3
    },
    {
      "product": "CC(=O)N1CC12CC=CS2",
      "barrier": 306,
      "reaction_energy": 156,
      "error": 3
    },
    {
      "product": "C=NC(C)=O.c1ccsc1",
      "barrier": 327,
      "reaction_energy": 141,
      "error": 3
    },
    {
      "product": "C.O=C=NCc1cccs1",
      "barrier": 361,
      "reaction_energy": 71,
      "error": 3,
      "type": "loss of methane"
    }
  ]
}

{
  "reactant": "CSNC(C)=O",
  "reactions_kj_mol": [
    {
      "product": "CS/N=C(\\C)O",
      "barrier": 176,
      "reaction_energy": 36,
      "error": 2,
      "type": "[1,3] hydrogen shift"
    },
    {
      "product": "C=S.CC(=N)O",
      "barrier": 190,
      "reaction_energy": 110,
      "error": 2
    },
    {
      "product": "CSOC(C)=N",
      "barrier": 214,
      "reaction_energy": 80,
      "error": 2,
      "type": "[1,3] shift of a group"
    },
    {
      "product": "C=C(O)NSC",
      "barrier": 284,
      "reaction_energy": 98,
      "error": 2,
      "type": "[1,3] hydrogen shift"
    },
    {
      "product": "C=S.CC(N)=O",
      "barrier": 302,
      "reaction_energy": 66,
      "error": 2
    },
    {
      "product": "C=C=O.CSN",
      "barrier": 325,
      "reaction_energy": 163,
      "error": 2,
      "type": "loss of ketene"
    },
    {
      "product": "C.CSN=C=O",
      "barrier": 350,
      "reaction_energy": 73,
      "error": 2,
      "type": "loss of methane"
    }
  ]
}

{
  "reactant": "CCC1=COC1(C)CCO",
  "reactions_kj_mol": [
    {
      "product": "CC/C(C=O)=C(/C)CCO",
      "barrier": 136,
      "reaction_energy": -77,
      "error": 2,
      "type": "ring opening"
    },
    {
      "product": "CC/C(C=O)=C(\\C)CCO",
      "barrier": 140,
      "reaction_energy": -79,
      "error": 2,
      "type": "ring opening"
    },
    {
      "product": "CC[C@@H]1[C@H]2OCC[C@]1(C)O2",
      "barrier": 236,
      "reaction_energy": -55,
      "error": 2
    },
    {
      "product": "CC[C@@]12CO[C@]1(C)CCO2",
      "barrier": 263,
      "reaction_energy": -68,
      "error": 2
    },
    {
      "product": "C#CCC.CC(=O)CCO",
      "barrier": 313,
      "reaction_energy": 52,
      "error": 2,
      "type": "retro-[2+2] cycloaddition"
    }
  ]
}

{
  "reactant": "C1=C2CSC2=CC1",
  "reactions_kj_mol": [
    {
      "product": "C1=CC2=C(C1)CS2",
      "barrier": 131,
      "reaction_energy": 11,
      "error": 2,
      "type": "[1,5] hydrogen shift"
    },
    {
      "product": "C1=CC2=C(C1)SC2",
      "barrier": 134,
      "reaction_energy": 9,
      "error": 2,
      "type": "[1,5] hydrogen shift"
    }
  ]
}

{
  "reactant": "O=C(C(=S)ON=S)C1CO1",
  "reactions_kj_mol": [
    {
      "product": "O=NSOC(=C=S)C1CO1",
      "barrier": 211,
      "reaction_energy": 93,
      "error": 9,
      "type": "[3,3] sigmatropic shift"
    },
    {
      "product": "O=CCC(=O)C(=S)ON=S",
      "barrier": 263,
      "reaction_energy": -97,
      "error": 9
    }
  ]
}

{
  "reactant": "C[C@@H]1ONC(F)=C1[Si@H](C)N",
  "reactions_kj_mol": [
    {
      "product": "CC(=O)[C@H](C(=N)F)[Si@H](C)N",
      "barrier": 166,
      "reaction_energy": -223,
      "error": 9
    },
    {
      "product": "Cc1onc(F)c1[SiH](C)N.[H][H]",
      "barrier": 212,
      "reaction_energy": -9,
      "error": 3,
      "type": "loss of hydrogen"
    },
    {
      "product": "C.C[SiH](N)c1conc1F",
      "barrier": 276,
      "reaction_energy": -50,
      "error": 3,
      "type": "loss of methane"
    }
  ]
}

{
  "reactant": "C#CCNC(=O)CO",
  "reactions_kj_mol": [
    {
      "product": "C#CCNC1(O)CO1",
      "barrier": 207,
      "reaction_energy": 148,
      "error": 2
    },
    {
      "product": "C#CCN/C(O)=C\\O",
      "barrier": 286,
      "reaction_energy": 113,
      "error": 2,
      "type": "[1,3] hydrogen shift"
    },
    {
      "product": "C#CC[NH2+]/C([O-])=C/O",
      "barrier": 319,
      "reaction_energy": 191,
      "error": 2,
      "type": "[1,3] hydrogen shift"
    },
    {
      "product": "C=C1CN1C(=O)CO",
      "barrier": 335,
      "reaction_energy": 50,
      "error": 2
    }
  ]
}

{
  "reactant": "CC(=O)NCO",
  "reactions_kj_mol": [
    {
      "product": "C=O.CC(=N)O",
      "barrier": 129,
      "reaction_energy": 127,
      "error": 2,
      "type": "loss of formaldehyde"
    },
    {
      "product": "C/C(O)=N\\CO",
      "barrier": 203,
      "reaction_energy": 66,
      "error": 2,
      "type": "[1,3] hydrogen shift"
    },
    {
      "product": "C=NC(C)=O.O",
      "barrier": 253,
      "reaction_energy": 107,
      "error": 2,
      "type": "loss of water"
    },
    {
      "product": "C=O.CC(N)=O",
      "barrier": 259,
      "reaction_energy": 83,
      "error": 2,
      "type": "loss of formaldehyde"
    },
    {
      "product": "CC1(O)NCO1",
      "barrier": 271,
      "reaction_energy": 120,
      "error": 2
    },
    {
      "product": "CC(=N)OCO",
      "barrier": 276,
      "reaction_energy": 53,
      "error": 2,
      "type": "[1,3] shift of a group"
    },
    {
      "product": "C=C(O)NCO",
      "barrier": 282,
      "reaction_energy": 110,
      "error": 2,
      "type": "[1,3] hydrogen shift"
    }
  ]
}

{
  "reactant": "CCC(=O)NC",
  "reactions_kj_mol": [
    {
      "product": "CC/C(O)=N\\C",
      "barrier": 189,
      "reaction_energy": 57,
      "error": 2,
      "type": "[1,3] hydrogen shift"
    },
    {
      "product": "C/C=C(/O)NC",
      "barrier": 282,
      "reaction_energy": 111,
      "error": 2,
      "type": "[1,3] hydrogen shift"
    },
    {
      "product": "C/C=C(\\O)NC",
      "barrier": 295,
      "reaction_energy": 104,
      "error": 2,
      "type": "[1,3] hydrogen shift"
    },
    {
      "product": "CCC(=N)OC",
      "barrier": 309,
      "reaction_energy": 67,
      "error": 2,
      "type": "[1,3] shift of a group"
    },
    {
      "product": "C/C=C(\\[O-])[NH2+]C",
      "barrier": 311,
      "reaction_energy": 182,
      "error": 2,
      "type": "[1,3] hydrogen shift"
    },
    {
      "product": "CNC1(O)CC1",
      "barrier": 341,
      "reaction_energy": 158,
      "error": 2
    },
    {
      "product": "CC.CN=C=O",
      "barrier": 361,
      "reaction_energy": 75,
      "error": 2,
      "type": "loss of ethane"
    }
  ]
}